Computed reactions, easiest found (electronic energies, gas phase; products apart; closed-shell steps only; from a machine-learned potential, ±3 kJ/mol)

Reactions of N=C(CC1CCC1)OCc1ccco1

| product | barrier (kJ/mol) | reaction energy (kJ/mol) | kind |
|---|---|---|---|
| N#CCC1CCC1.OCc1ccco1 | 281 | +41 |  |
| N/C(=C/C1CCC1)OCc1ccco1 | 306 | +56 | [1,3] hydrogen shift |

Reactions of CC(=N)OCOC(F)(F)F

| product | barrier (kJ/mol) | reaction energy (kJ/mol) | kind |
|---|---|---|---|
| CC(=O)NCOC(F)(F)F | 247 | -71 | [1,3] shift of a group |
| CC#N.OCOC(F)(F)F | 253 | +30 |  |
| C=C(N)OCOC(F)(F)F | 310 | +62 | [1,3] hydrogen shift |
| C=C=N.OCOC(F)(F)F | 317 | +146 |  |
| C[C]N.O=COC(F)(F)F | 345 | +196 |  |
| CC1(F)NC(F)(F)OCO1 | 437 | -35 |  |
| C.N#COCOC(F)(F)F | 455 | +118 | loss of methane |